Isomers by computed energy, kcal/mol (electronic energies, gas phase; best shapes found; machine-learned potential, ±0.5 kcal/mol)

CC(F)C(=N)CCl  0.0
C=CC(N)(F)CCl  0.2
C[C@H]1N[C@@]1(F)CCl  15.1
C/C=[NH+]/[C-](F)CCl  42.3

CC1=CCC=C1ON  0.0
CC1=C(ON)C=CC1  3.0
CC1=C(ON)CC=C1  3.1